Easiest reactions found, calculated (electronic energies, gas phase; products apart; closed-shell steps only)

reaction, barrier, reaction energy (kJ/mol)
CCSCOC(F)(F)F>>C=C.FC(F)(F)OCS,294 ± 3,110 ± 3
CCSCOC(F)(F)F>>CC=S.COC(F)(F)F,314 ± 3,84 ± 3
CCSCOC(F)(F)F>>C=S.CCOC(F)(F)F,340 ± 3,96 ± 3
O=CCSCC(F)F>>C=CO.FC(F)C=S,194 ± 2,145 ± 2
O=CCSCC(F)F>>F.O=CCS/C=C/F,279 ± 2,97 ± 2
O=CCSCC(F)F>>O/C=C/SCC(F)F,283 ± 2,32 ± 2
O=CCSCC(F)F>>O=CCSC(F)CF,326 ± 2,46 ± 2
O=CCSCC(F)F>>OC1CSCC1(F)F,358 ± 2,-49 ± 2
C=C(C)CSCC(C)(C)C>>CC(C)(C)C1SCC1(C)C,381 ± 3,-8 ± 3
C=C(C)CSCC(C)(C)C>>CC1CCC(C)(C)CSC1,436 ± 3,-59 ± 3
CC(=O)CSCCO>>C=C(C)O.OCC=S,199 ± 2,127 ± 2
CC(=O)CSCCO>>CSCCOC(C)=O,297 ± 2,-51 ± 2
CC(=O)CSCCO>>C=C(O)CSCCO,297 ± 2,46 ± 2
CC(=O)CSCCO>>CC(=O)CS.CC=O,333 ± 2,46 ± 2
CC(=O)CSCCO>>CSCC(O)C(C)=O,389 ± 2,-9 ± 2
CC#CCSC>>C=C=CC.C=S,187 ± 2,117 ± 2
CC#CCSC>>C=C=C(C)SC,238 ± 2,-6 ± 2
CC#CCSC>>C=C=C=C.CS,291 ± 2,141 ± 2
CC#CCSC>>C=C=C=CSC.[H][H],365 ± 2,175 ± 2
CC#CCSCOC(F)(F)F>>C=C=C(C)OC(F)(F)F.C=S,280 ± 4,118 ± 3
NCSCBr>>CN.S=CBr,235 ± 2,102 ± 2
NCSCBr>>[S-]C[NH2+]CBr,305 ± 1,126 ± 1
CCCSC[Si](C)(C)C>>C=CC.C[Si](C)(C)CS,324 ± 9,98 ± 3
CCCSC[Si](C)(C)C>>C=[Si](C)C.CCCSC,398 ± 3,226 ± 3